[R]C(C)([OH2+])C(C)(C)O ([1,4] hydrogen shift): computed barriers for 31 substituents R (electronic energies, gas phase; lowest routes found; ±0.02 eV)

R = nitro: CC(C)(O)C(C)([OH2+])[N+](=O)[O-] → CC(C)([OH2+])C(C)(O)[N+](=O)[O-]

R,barrier relative to R = H / eV,reaction energy / eV
bromo,-0.02,-0.28
4-pyridyl,0.00,-0.07
H,0.00,-0.07
nitro,0.01,-0.40
silyl,0.01,-0.03
trifluoromethoxy,0.02,-0.25
trifluoromethyl,0.03,-0.28
hydroxy,0.03,-0.02
4-fluorophenyl,0.03,-0.02
ethyl,0.03,0.01
ethynyl,0.03,-0.13
2-furyl,0.04,-0.20
cyano,0.04,-0.23
isopropenyl,0.05,-0.03
chloro,0.05,-0.16
cyanomethyl,0.05,-0.05
propargyl,0.06,-0.25
dimethylphosphino,0.06,-0.20
fluoro,0.06,-0.27
isopropyl,0.06,0.05
tert-butyl,0.07,0.05
mercapto,0.07,0.04
cyclobutyl,0.07,0.03
fluoromethyl,0.10,-0.07
vinyl,0.10,-0.06
4-chlorophenyl,0.13,-0.04
difluoromethyl,0.13,-0.22
formyl,0.13,-0.09
chloromethyl,0.19,0.07
allyl,0.26,0.19
methylthio,0.35,-0.04
(R = H: 0.03 eV)